[1,3] hydrogen shift, calculated barrier and reaction energy (electronic energies, gas phase; closed-shell steps only; from a machine-learned potential, ±3 kJ/mol)

barrier, reaction energy in kJ/mol
ONC1(S)CCNC1 → O[NH2+]C1([S-])CCNC1: 147, 58
O=C1CPC(=O)C=N1 → O=C1CP=C(O)C=N1: 222, 0
CC(C)(C)CC(N=O)OCN → CC(C)(C)C/C(=N\O)OCN: 260, -100
C[C@](O)(Cl)[C@@]1(O)N[C@@H]1N=O → C[C@](O)(Cl)[C@@]1(O)N/C1=N/O: 263, -6
CS/C=C(/Cl)PC=N → CS/C=C(Cl)\P=C\N: 280, -27
CCC(F)SC(=O)C(=O)C[SiH3] → CCC(F)SC(=O)/C(O)=C/[SiH3]: 284, 17
CO[C@]1(C)[C@@H](C)O[C@@H]1C=O → CO[C@@]1(C)/C(=C\O)O[C@@H]1C: 302, 40
CC/C(N)=C(\C)C(N)N → C/C=C(\[NH3+])[C-](C)C(N)N: 324, 230
C=C=C(F)C(C)C(=O)F → C=C=C(F)/C(C)=C(\O)F: 325, 67
C=CSC(C)(CN)SC → [CH-]=C[SH+]C(C)(CN)SC: 355, 350